Computed reactions, easiest found (electronic energies, gas phase; relative to the pair in contact; products in contact)

Reactions of CBr.[BH4-]
* B.C.[Br-], ΔE -81 ± 1 kJ/mol, barrier 45 ± 1 kJ/mol  (loss of bromide)
* [BH3-]CBr.[H][H], ΔE 5 ± 1 kJ/mol, barrier 307 ± 1 kJ/mol

* * *

Reactions of Clc1ccc(CBr)cc1.[C-]#N
* N#CCc1ccc(Cl)cc1.[Br-], ΔE -157 ± 3 kJ/mol, barrier 42 ± 3 kJ/mol  (substitution at carbon)
* C#N.Clc1ccc([CH-]Br)cc1, ΔE 75 ± 3 kJ/mol, barrier 80 ± 3 kJ/mol  (hydrogen transfer between molecules)
* C=C1C=CC(Cl)=CC1C#N.[Br-], ΔE -33 ± 3 kJ/mol, barrier 103 ± 3 kJ/mol
* C=C1C=CC(Cl)(C#N)C=C1.[Br-], ΔE -10 ± 3 kJ/mol, barrier 117 ± 3 kJ/mol
* N#CC1C=C(CBr)[CH-]C=C1Cl, ΔE 92 ± 3 kJ/mol, barrier 119 ± 3 kJ/mol  (addition)
* N#Cc1ccc(CBr)cc1.[Cl-], ΔE -143 ± 3 kJ/mol, barrier 123 ± 3 kJ/mol  (substitution at carbon)
* N#CC1(CBr)C=C[C-](Cl)C=C1, ΔE 88 ± 3 kJ/mol, barrier 125 ± 3 kJ/mol  (addition)

* * *

Reactions of CC#[O+].O=C(O)CBr
* CC(=O)OC(=[OH+])CBr, ΔE -3 ± 2 kJ/mol, barrier 29 ± 2 kJ/mol  (addition)
* C/C(O)=[O+]/C(=O)CBr, ΔE -2 ± 2 kJ/mol, barrier 104 ± 2 kJ/mol
* CC(=O)O.[O+]#CCBr, ΔE 95 ± 2 kJ/mol, barrier 116 ± 2 kJ/mol  (substitution at oxygen)

* * *

Reactions of BrCCc1ccccc1.C=C[O-]
* C=COCCc1ccccc1.[Br-], ΔE -110 ± 4 kJ/mol, barrier 46 ± 4 kJ/mol  (substitution at carbon)

* * *

Reactions of C=C[O-].COCBr
* C=COCOC.[Br-], ΔE -122 ± 2 kJ/mol, barrier 28 ± 3 kJ/mol  (substitution at carbon)
* COCCC=O.[Br-], ΔE -179 ± 2 kJ/mol, barrier 36 ± 3 kJ/mol  (substitution at carbon)
* C=COC.C=O.[Br-], ΔE -96 ± 2 kJ/mol, barrier 88 ± 2 kJ/mol  (loss of bromide)

* * *

Reactions of [BH4-].[SiH3]CBr
* B.C[SiH3].[Br-], ΔE -83 ± 2 kJ/mol, barrier 43 ± 2 kJ/mol  (loss of bromide)
* [BH3-][SiH2]CBr.[H][H], ΔE -18 ± 1 kJ/mol, barrier 204 ± 1 kJ/mol